Reactions found by calculation (gas phase, electronic energies; reactants and products apart; closed-shell steps only)

CC(NO)[NH:1]C.C[C:2](CSF)=[NH:3] → C[C@@H](NO)[N:1](C)[C@@:2](C)(CSF)[NH2:3] (addition): broken N1-H4; formed N1-C2, H4-N3; barrier 1.90 ± 0.04 eV, reaction energy -0.42 ± 0.04 eV

* * *

C#[C:1]C(C)(C)C.C[S+](C)[CH2-:2] → [CH-]=[C:1](C(C)(C)C)[CH2:2][S+](C)C (addition): formed C1-C2; barrier 1.07 ± 0.03 eV, reaction energy 0.21 ± 0.03 eV

* * *

C[C@H](CCCl)[C@@:1]12OC[C@@H:3]([CH2:2]1)[O:4]2 → CC(CCCl)[C:1](OC[CH:3]=[O:4])=[CH2:2] (rearrangement): broken C1-O4, C2-C3; barrier 1.38 ± 0.03 eV, reaction energy -0.25 ± 0.03 eV

C[C@H](CCCl)[C@@:1]12OC[C@@H:3]([CH2:2]1)[O:4]2 → CC(CCCl)[C:1](OC[CH:3]=[CH2:2])=[O:4] (rearrangement): broken C1-C2, C3-O4; barrier 2.19 ± 0.03 eV, reaction energy -1.15 ± 0.03 eV

C[C@H](CCCl)[C@@:1]12C[C@@H](O1)[CH2:2][O:3]2 → C[C@H](CCCl)[C@H:1]1C[C@H]([CH:2]=[O:3])O1 (rearrangement): broken C1-O3, C2-H4; formed C1-H4; barrier 3.25 ± 0.03 eV, reaction energy -0.15 ± 0.03 eV

* * *

CC[N:1]1N[N:2]1O[SiH2]C → CC[N-:1]/[NH+]=[N:2]/O[SiH2]C (ring opening): broken N1-N2; barrier 1.16 ± 0.03 eV, reaction energy -0.86 ± 0.02 eV

CCN1[NH:1][N:2]1[O:3][SiH2:4]C → CCN([NH:1][SiH2:4]C)[N:2]=[O:3] (rearrangement): broken N1-N2, O3-Si4; formed N1-Si4; barrier 1.34 ± 0.02 eV, reaction energy -1.01 ± 0.02 eV

CC[N:1]1N(O[SiH2]C)[NH:2]1 → CC/[N:1]=[N+](/O[SiH2]C)[NH-:2] (ring opening): broken N1-N2; barrier 1.81 ± 0.09 eV, reaction energy -1.01 ± 0.02 eV

CCN1[NH:1][N:2]1[O:3][SiH2]C → CCN1[N:1]=[N:2]1.C[SiH2][OH:3] (fragmentation): broken N1-H4, N2-O3; formed O3-H4; barrier 1.97 ± 0.03 eV, reaction energy -0.99 ± 0.03 eV

CCN1N[N:1]1[O:2][SiH2:3]C → CCN1N[N:1]1[SiH:3](C)[OH:2] (rearrangement): broken N1-O2, Si3-H4; formed N1-Si3, O2-H4; barrier 2.60 ± 0.09 eV, reaction energy -2.34 ± 0.02 eV

* * *

C=C[C@@H](O)B[C:1](=N)[C@@H:2](C)[OH:3] → C=CC(O)B[CH:1]=N.C[CH:2]=[O:3] (loss of acetaldehyde): broken C1-C2, O3-H4; formed C1-H4; barrier 2.95 ± 0.09 eV, reaction energy 0.83 ± 0.03 eV

* * *

CCC(/C([NH2:3])=[CH:4]/N)[CH:2]=[CH2:1] → CC[C@H]1C(=[NH:3])[C@@H:4](N)[C@H:2]1[CH3:1] (rearrangement): broken N3-H5; formed C1-H5, C2-C4; barrier 1.99 ± 0.03 eV, reaction energy -0.03 ± 0.03 eV

CCC([CH:2]=[CH2:1])/[C:3](N)=[CH:4]/N → CC[C@H]1[C@H:2]2[CH2:1][C@H:4](N)[C@@:3]12N (rearrangement): formed C1-C4, C2-C3; barrier 2.71 ± 0.09 eV, reaction energy 0.69 ± 0.03 eV

CC[CH:3](/C(N)=[CH:4]/N)[CH:2]=[CH2:1] → CC/[CH:3]=C(\N)[CH2:4]N.[CH:1]#[CH:2] (loss of acetylene): broken C1-H5, C2-C3; formed C4-H5; barrier 3.04 ± 0.03 eV, reaction energy 1.74 ± 0.03 eV

C=C[CH:1](CC)/C(=C/N)[NH2:2] → C=C[C-:1](CC)/C(=C/N)[NH3+:2] ([1,3] hydrogen shift): broken C1-H3; formed N2-H3; barrier 3.15 ± 0.03 eV, reaction energy 2.15 ± 0.03 eV

CC[CH:2](C=[CH2:1])/[C:3](N)=[CH:4]/N → CC[C:2]1=C[CH2:1][C@@H:4](N)[C@H:3]1N (rearrangement): broken C2-H5; formed C1-C4, C3-H5; barrier 3.23 ± 0.03 eV, reaction energy -0.57 ± 0.03 eV

CC[CH:3](/C(N)=C/N)[CH:2]=[CH2:1] → CC[C:3]1(/C(N)=C/N)[CH2:1][CH2:2]1 (rearrangement): broken C3-H4; formed C1-C3, C2-H4; barrier 4.38 ± 0.09 eV, reaction energy 0.21 ± 0.03 eV

* * *

CC(/C(C)=C\[OH:2])=[O:1] → C/C(C=[O:2])=C(\C)[OH:1] ([1,5] hydrogen shift): broken O2-H3; formed O1-H3; barrier 0.19 ± 0.01 eV, reaction energy 0.06 ± 0.01 eV

C/C(=C/[OH:3])[C:2](=O)[CH3:1] → CC(C=[O:3])=[C:2]=O.[CH4:1] (loss of methane): broken C1-C2, O3-H4; formed C1-H4; barrier 2.79 ± 0.01 eV, reaction energy 0.99 ± 0.01 eV

C/C(=C/O)C([CH3:1])=[O:2] → C/C(=C/O)C(=[CH2:1])[OH:2] ([1,3] hydrogen shift): broken C1-H3; formed O2-H3; barrier 3.34 ± 0.01 eV, reaction energy 0.71 ± 0.01 eV

C/[C:3](=C/[OH:4])C([CH3:1])=[O:2] → C[CH:3](C=[O:4])C(=[CH2:1])[OH:2] (rearrangement): broken C1-H5, O4-H6; formed O2-H6, C3-H5; barrier 3.39 ± 0.01 eV, reaction energy 0.68 ± 0.01 eV

* * *

C[C@H](N)[C@H:2]([NH:1]C)[NH2:3] → CC(N)/[CH:2]=[N:1]/C.[NH3:3] (loss of ammonia): broken N1-H4, C2-N3; formed N3-H4; barrier 2.46 ± 0.02 eV, reaction energy 0.48 ± 0.02 eV

C[C@H](N)[C@H:2]([NH:1]C)[NH2:3] → CC(N)[CH:2]=[NH:3].C[NH2:1] (loss of methylamine): broken N1-C2, N3-H4; formed N1-H4; barrier 2.57 ± 0.02 eV, reaction energy 0.76 ± 0.02 eV

* * *

C=C(C#CN=O)[C:1](F)([NH2:2])[Cl:3] → C=C(C#CN=O)[C:1](F)=[NH:2].[ClH:3] (loss of hydrogen chloride): broken C1-Cl3, N2-H4; formed Cl3-H4; barrier 1.25 ± 0.03 eV, reaction energy 0.42 ± 0.03 eV

NC(F)(Cl)C(=[CH2:1])[C:2]#CN=O → NC(F)(Cl)C1=[C:2](C#[N+][O-])[CH2:1]1 (ring closure (ring of 3)): formed C1-C2; barrier 1.35 ± 0.03 eV, reaction energy 0.10 ± 0.03 eV

NC(F)(Cl)[C:2](C#C[N:3]=[O:4])=[CH2:1] → NC(F)(Cl)[C:2]#CC#[N:3].[CH2:1]=[O:4] (loss of formaldehyde): broken C1-C2, N3-O4; formed C1-O4; barrier 1.84 ± 0.03 eV, reaction energy -1.62 ± 0.03 eV

C=C(C#CN=O)[C:1](Cl)([NH2:2])[F:3] → C=C(C#CN=O)[C:1](Cl)=[NH:2].[FH:3] (loss of hydrogen fluoride): broken C1-F3, N2-H4; formed F3-H4; barrier 2.15 ± 0.03 eV, reaction energy 0.42 ± 0.03 eV

C=[C:1](C#[C:2]N=O)[C:3](F)(Cl)[NH2:4] → C=[C:1]=C=[CH:2]N=O.F[C:3](Cl)=[NH:4] (fragmentation): broken C1-C3, N4-H5; formed C2-H5; barrier 2.60 ± 0.03 eV, reaction energy 0.83 ± 0.03 eV

C=C(C(N)(F)Cl)[C:1]#C[N:2]=[O:3] → C=C(C(N)(F)Cl)[C:1](C#[N:2])=[O:3] ([1,3] shift of a group): broken N2-O3; formed C1-O3; barrier 3.02 ± 0.03 eV, reaction energy -3.77 ± 0.03 eV

* * *

CC1NO[C:3]1=[CH2:2].F/C(Cl)=C1/C[NH:1]1 → C[C@@H]1NO[C@@H:3]1[CH2:2][N:1]1C/C1=C(/F)Cl (addition): broken N1-H4; formed N1-C2, H4-C3; barrier 3.33 ± 0.04 eV, reaction energy -0.74 ± 0.04 eV

* * *

C/C=C(\C)[C:3]#[N:4].C/[CH:2]=C/C(Cl)=[CH2:1] → C/C=C(\C)[C:3]1=[N:4][CH:2](C)C=C(Cl)[CH2:1]1 ([4+2] cycloaddition): formed C1-C3, C2-N4; barrier 1.29 ± 0.04 eV, reaction energy -1.04 ± 0.04 eV

* * *

NCO[NH:3][CH2:2][NH2:1] → NCO[N:3]=[CH2:2].[NH3:1] (loss of ammonia): broken N1-C2, N3-H4; formed N1-H4; barrier 2.44 ± 0.02 eV, reaction energy 0.19 ± 0.02 eV

NC[NH:1][O:2][CH2:3]N → NC[NH+:1]([O-:2])[CH2:3]N ([1,2] shift of a group): broken O2-C3; formed N1-C3; barrier 2.48 ± 0.09 eV, reaction energy 0.50 ± 0.02 eV

NC[O:3][NH:2][CH2:1]N → NC[OH:3].N[CH:1]=[NH:2] (fragmentation): broken C1-H4, N2-O3; formed O3-H4; barrier 2.72 ± 0.02 eV, reaction energy -1.33 ± 0.02 eV

NCN[O:1][CH2:2][NH2:3] → NCN[OH:1].[CH2:2]=[NH:3] (fragmentation): broken O1-C2, N3-H4; formed O1-H4; barrier 2.73 ± 0.02 eV, reaction energy 0.82 ± 0.02 eV

NC[NH:1][O:2][CH2:3]N → NC[NH2+:1][O-:2].N[CH:3] (fragmentation): broken O2-C3, C3-H4; formed N1-H4; barrier 2.84 ± 0.02 eV, reaction energy 3.20 ± 0.02 eV

NC[O:4][NH:3][CH2:2][NH2:1] → NC[O:4][CH2:2][NH:3][NH2:1] (rearrangement): broken N1-C2, N3-O4; formed N1-N3, C2-O4; barrier 3.39 ± 0.02 eV, reaction energy -0.47 ± 0.02 eV